Calculated reactions and barriers (gas phase, no zero-point energy; closed-shell steps only; ±0.6 kcal/mol)

reactant: CBC(C)=C=[C:1]=[C:2]=[NH:3]
product: CBC(C)=C=[C:1]1[CH:2]=[N:3]1
bonds: broken N3–H4; formed C1–N3, C2–H4
barrier: 59.2 kcal/mol
reaction energy: +27.9 kcal/mol

reactant: C[C:2](B[CH3:1])=C=C=C=N
product: C[CH:2]([BH-]=[CH2:1])C#CC#[NH+]
bonds: broken C1–H3; formed C2–H3
barrier: 59.3 kcal/mol
reaction energy: +57.5 kcal/mol

reactant: CBC(=C=C=[C:2]=N)[CH3:1]
product: CBC(C#C[CH:2]=N)=[CH2:1]
bonds: broken C1–H3; formed C2–H3
barrier: 62.1 kcal/mol
reaction energy: -5.9 kcal/mol